Calculated reactions, lowest barriers found (electronic energies, gas phase; products apart; closed-shell steps only; from a machine-learned potential)

CC[Si](C)(F)/C=C(/C)N
→ CC[Si](C)(F)CC(C)=N: ΔE = 0 ± 3 kJ/mol   barrier 250 ± 3 kJ/mol  ([1,3] hydrogen shift)
→ CC.CC(=N)/C=[Si](/C)F: ΔE = 214 ± 3 kJ/mol   barrier 265 ± 3 kJ/mol  (loss of ethane)
→ [CH2-]/C([NH3+])=C/[Si](C)(F)CC: ΔE = 221 ± 3 kJ/mol   barrier 317 ± 3 kJ/mol  ([1,3] hydrogen shift)
→ C=C.CC(N)/C=[Si](/C)F: ΔE = 292 ± 3 kJ/mol   barrier 322 ± 3 kJ/mol  (loss of ethylene)
→ C[C@]1(N)CC[Si@@](C)(F)C1: ΔE = -25 ± 3 kJ/mol   barrier 386 ± 3 kJ/mol
→ C=C(N)/C=[Si](/C)F.CC: ΔE = 243 ± 3 kJ/mol   barrier 387 ± 3 kJ/mol  (loss of ethane)
→ C.CC[Si](C)(F)C=C=N: ΔE = 101 ± 3 kJ/mol   barrier 444 ± 3 kJ/mol  (loss of methane)
CC1=CSPC1(N)C=N
→ Cc1cspc1C=N.N: ΔE = -48 ± 3 kJ/mol   barrier 196 ± 3 kJ/mol  (loss of ammonia)
CCNO/C(C(=O)O)=C(\C)F
→ CC(F)C(=O)C(=O)O.CC=N: ΔE = -114 ± 3 kJ/mol   barrier 116 ± 3 kJ/mol
C/C=C(\C)C(=C=CO)NS
→ C/C=C(C)/C(/C=C\O)=[NH+]/[S-]: ΔE = -90 ± 3 kJ/mol   barrier 54 ± 3 kJ/mol  ([1,4] hydrogen shift)
→ C/C=C(C)/C(=C\C=O)NS: ΔE = -107 ± 3 kJ/mol   barrier 178 ± 3 kJ/mol  ([1,3] hydrogen shift)
→ C#CC(=N/S)/C(C)=C/C.O: ΔE = 46 ± 3 kJ/mol   barrier 225 ± 3 kJ/mol  (loss of water)
C=C1OC(=C)C(C)(C)C1S
→ C=C1O[C@]2(C)S[C@@H]2C1(C)C: ΔE = -23 ± 3 kJ/mol   barrier 173 ± 3 kJ/mol
→ C=C(C=S)OC(=C)C(C)C: ΔE = 81 ± 3 kJ/mol   barrier 310 ± 3 kJ/mol
→ C#CC(C)(C)C(S)C(C)=O: ΔE = 68 ± 3 kJ/mol   barrier 358 ± 9 kJ/mol
C/C=C(/C)NCC
→ C=C.CCC(C)=N: ΔE = 68 ± 2 kJ/mol   barrier 233 ± 2 kJ/mol  (loss of ethylene)
→ C=C/C(C)=N/CC.[H][H]: ΔE = 131 ± 2 kJ/mol   barrier 264 ± 2 kJ/mol  (loss of hydrogen)
→ C/C=C(/C)N.C=C: ΔE = 81 ± 2 kJ/mol   barrier 318 ± 2 kJ/mol  (loss of ethylene)